Computed activation energies (electronic energies, gas phase; relative to separate molecules; from a machine-learned potential, ±0.8 kcal/mol)

Reactions of CP[C@@H]1C[C@]1(Br)N=O

| product | barrier (kcal/mol) |
|---|---|
| C/P=C\C/C(Br)=N\O | 24.5 |

* * *

Reactions of C=N[C@@H]1S[C@H]1C.CCC(=S)BO

| product | barrier (kcal/mol) |
|---|---|
| CCC(=S)BOCN[C@@H]1S[C@H]1C | 36.1 |

* * *

Reactions of C=C=C(CC(=C)C)OC#CN

| product | barrier (kcal/mol) |
|---|---|
| C=C(C)CC#CCC(N)=C=O | 17.8 |
| C=C=C1C[C@@]2(C)C[C@@]2([C]N)O1 | 31.5 |
| C=C1CCC=C(OC#CN)C1 | 79.3 |